Partners for O=C(F)CCc1ccccc1: lowest calculated barriers found (gas phase, electronic energies; reactants and products apart; machine-learned potential, ±0.9 kcal/mol)

- acetic acid → CC(=O)OC(O)(F)CCc1ccccc1 (barrier 45.8 kcal/mol, reaction energy -0.1 kcal/mol)
- hydrogen bromide → F.O=C(Br)CCc1ccccc1 (barrier 23.9 kcal/mol, reaction energy 1.7 kcal/mol)
- ammonia → F.NC(=O)CCc1ccccc1 (barrier 26.0 kcal/mol, reaction energy -6.7 kcal/mol)
- hydroxyborane → OBOC(F)CCc1ccccc1 (barrier 18.3 kcal/mol, reaction energy -41.6 kcal/mol)
- ozone → O=C(F)CCC1=C[C@@H]2OOO[C@@H]2C=C1 (barrier 13.7 kcal/mol, reaction energy -21.8 kcal/mol)
- hydrogen chloride → F.O=C(Cl)CCc1ccccc1 (barrier 26.3 kcal/mol, reaction energy 3.0 kcal/mol)
- formonitrile oxide → FC1(CCc2ccccc2)OC=NO1 (barrier 19.4 kcal/mol, reaction energy -31.2 kcal/mol)
- borane → BF.O=CCCc1ccccc1 (barrier 9.9 kcal/mol, reaction energy -34.1 kcal/mol)